Computed reactions, easiest found (electronic energies, gas phase; reactants and products apart; closed-shell steps only)

C[C@@H](CCl)C[C@H](C)O

| product | reaction energy (eV) | barrier (eV) |
|---|---|---|
| C=C(C)CC(C)O.Cl | 0.72 ± 0.02 | 2.49 ± 0.02 |
| C=CCC(C)CCl.O | 0.66 ± 0.02 | 3.03 ± 0.02 |
| C/C=C/C(C)CCl.O | 0.57 ± 0.02 | 3.06 ± 0.02 |
| C[C@H](O)CC[C@@H](C)Cl | -0.10 ± 0.02 | 3.29 ± 0.02 |
| C.CC(CCl)CC=O | 0.46 ± 0.02 | 3.97 ± 0.03 |

---

CC(O)=C(N)N.CCNCCS

| product | reaction energy (eV) | barrier (eV) |
|---|---|---|
| CCNCCSC(N)(N)C(C)O | -0.83 ± 0.04 | 0.62 ± 0.04 |

---

N#CC1OCC/C(=N/O)O1

| product | reaction energy (eV) | barrier (eV) |
|---|---|---|
| N#CC(O)OCCC#[N+][O-] | 0.85 ± 0.03 | 2.28 ± 0.03 |
| N#CC1OCC=C(NO)O1 | 0.51 ± 0.03 | 3.03 ± 0.03 |
| N=C=CO/C(CC=O)=N\O | 1.46 ± 0.03 | 3.22 ± 0.03 |
| C=C/C(=N/O)OC(O)C#N | 0.46 ± 0.03 | 3.38 ± 0.03 |
| O=N[C@@]12CCO[C@@H]([C]N1)O2 | 2.33 ± 0.03 | 3.72 ± 0.09 |

---

CC(P)C#N.N#CC1CCS1

| product | reaction energy (eV) | barrier (eV) |
|---|---|---|
| CC(P)=C=NC(=N)C1CCS1 | 0.60 ± 0.03 | 1.71 ± 0.03 |
| CC(P)C(=N)N=C=C1CCS1 | 0.81 ± 0.03 | 1.89 ± 0.03 |
| C[C@@H](C#N)PC(=N)[C@H]1CCS1 | -0.54 ± 0.03 | 2.26 ± 0.03 |
| C[C@@H](P)C1=N[C@@H]2CCSC2=N1 | -1.25 ± 0.03 | 2.46 ± 0.03 |
| C[C@@H](C#N)P/N=C/[C@H]1CCS1 | -0.58 ± 0.03 | 2.93 ± 0.03 |

---

NC1=C=NC(=O)N1

| product | reaction energy (eV) | barrier (eV) |
|---|---|---|
| N=C1C=NC(=O)N1 | -2.16 ± 0.02 | 1.00 ± 0.02 |
| NC1=C=NC(O)=N1 | 0.51 ± 0.09 | 2.14 ± 0.02 |

---

CCC(CC)C1=CCO1

| product | reaction energy (eV) | barrier (eV) |
|---|---|---|
| C=CC(=O)C(CC)CC | -1.13 ± 0.02 | 1.22 ± 0.02 |
| C=C.CC/C=C1\CCO1 | 0.94 ± 0.02 | 2.50 ± 0.02 |
| C#CC(CC)CC.C=O | 0.94 ± 0.02 | 3.27 ± 0.02 |
| CCC(=C=CCO)CC | -0.01 ± 0.02 | 3.43 ± 0.02 |

---

C#CCC=C=O.CN(N)C(O)=S

| product | reaction energy (eV) | barrier (eV) |
|---|---|---|
| C=C(CC=C=O)SC(=O)N(C)N | -1.64 ± 0.04 | 1.93 ± 0.04 |
| CN(N/C=C/CC=C=O)C(O)=S | -1.43 ± 0.04 | 3.39 ± 0.04 |

---

CCSC(=O)N(N)CNO

| product | reaction energy (eV) | barrier (eV) |
|---|---|---|
| C=NO.CCS/C(O)=N/N | 1.01 ± 0.03 | 2.05 ± 0.03 |
| CCS.NN1CNOC1=O | 0.40 ± 0.03 | 2.30 ± 0.03 |
| CCSC(=O)N(N)C=N.O | -1.43 ± 0.03 | 2.70 ± 0.03 |
| CCSC(=O)ONCNN | 0.34 ± 0.03 | 2.73 ± 0.03 |
| C=NO.CCSC(=O)NN | 0.46 ± 0.03 | 3.18 ± 0.03 |
| CCSC1(O)N(N)CN1O | 1.39 ± 0.03 | 3.27 ± 0.03 |

---

C=NC(=O)CC.N#CC=C=CO

| product | reaction energy (eV) | barrier (eV) |
|---|---|---|
| C#C[C@@H](O)[C@@](CC)(N=C)OC#N | 0.41 ± 0.04 | 2.59 ± 0.04 |

---

COC(=O)C1(O)CC1=S

| product | reaction energy (eV) | barrier (eV) |
|---|---|---|
| C=C(S)C(=O)C(=O)OC | -1.05 ± 0.03 | 0.57 ± 0.03 |
| C=C1SC1(O)C(=O)OC | -0.52 ± 0.03 | 1.05 ± 0.03 |
| CO/C(O)=C(\O)C=C=S | 0.47 ± 0.03 | 1.64 ± 0.03 |

---

CC1NC=C(F)C12[BH2-][SH+]2

| product | reaction energy (eV) | barrier (eV) |
|---|---|---|
| C[C@@H]1NC=C(F)[C@]12BS2.[H][H] | 0.68 ± 0.03 | 1.30 ± 0.03 |
| CC1N=CC(F)=C1[BH2-][SH2+] | 0.04 ± 0.03 | 1.81 ± 0.03 |

---

C=C1N/C(=N/[SiH3])O1

| product | reaction energy (eV) | barrier (eV) |
|---|---|---|
| C=C=O.N=C=N[SiH3] | 0.14 ± 0.02 | 1.09 ± 0.02 |
| C=C=N.O=C=N[SiH3] | -0.31 ± 0.02 | 1.78 ± 0.02 |